Isomers by computed energy, eV (electronic energies, gas phase; best shapes found; from a machine-learned potential, ±0.02 eV)

NC1=NC=COC1 < N=C1COC=CN1 < N=C1COCC=N1 < NC1=COCC=N1 < C=C(N)/N=C\C=O < CO/C=C\N=C=N
0.00, 0.07, 0.31, 0.48, 0.59, 0.98